Easiest reactions found, calculated (electronic energies, gas phase; relative to separate molecules; products apart, ions in contact; closed-shell steps only; from a machine-learned potential)

reaction, barrier, reaction energy (eV)
CC(S)C=N.CC1CC1=S>>C[C@H]1C=C1S[C@H](N)[C@H](C)S,1.34 ± 0.03,-0.24 ± 0.03
CC(S)C=N.CC1CC1=S>>CC(C=N)S[SH+][C-]1CC1C,1.53 ± 0.03,0.98 ± 0.03
CC(S)C=N.CC1CC1=S>>CC1=C(SNCC(C)S)C1,1.80 ± 0.03,0.14 ± 0.03
CC(S)C=N.CC1CC1=S>>CCCC(=S)CC(S)C=N,2.51 ± 0.03,-1.71 ± 0.03
CCCCC1=NCOC1>>C=NC(C=O)CCCC,2.71 ± 0.03,0.46 ± 0.03
CCCCC1=NCOC1>>[CH]/N=C(\CO)CCCC,2.95 ± 0.03,1.98 ± 0.03
CCCCC1=NCOC1>>CCC/C=C1\COCN1,3.34 ± 0.03,0.47 ± 0.03
CCCCC1=NCOC1>>C=N/C(=C\O)CCCC,3.64 ± 0.03,0.44 ± 0.03
COO.O=C=C(O)S>>C[O-].O=C(O)C(O)=[SH+],1.74 ± 0.09,-1.43 ± 0.09
C=C(C)C(Br)OC(C)C>>C=C(C)C=O.CC(C)Br,2.40 ± 0.03,0.24 ± 0.03
C=C(C)C(Br)OC(C)C>>CC(C)=CBr.CC(C)=O,2.42 ± 0.03,0.17 ± 0.03
C=C(C)C(Br)OC(C)C>>C=C(C)C(O)Br.C=CC,2.57 ± 0.03,0.89 ± 0.03
C=C(C)C(Br)OC(C)C>>CC(C)OC(Br)C1CC1,3.53 ± 0.09,0.34 ± 0.03
C=C(C)C(Br)OC(C)C>>C[C@H]1CC(C)(C)O[C@H]1Br,4.27 ± 0.03,-0.89 ± 0.03